Easiest reactions found, calculated (gas phase, no zero-point energy; products apart; ±3 kJ/mol)

From CSC1(Cl)CON=C1C

| product | barrier (kJ/mol) | reaction energy (kJ/mol) |
|---|---|---|
| CSc1conc1C.Cl | 135 | -16 |
| C=C1NOCC1(Cl)SC | 330 | 80 |

* * *

From C#CC(=C)C(=C)CP(C)F

| product | barrier (kJ/mol) | reaction energy (kJ/mol) |
|---|---|---|
| C#CC1=C(CP(C)F)CC1 | 176 | 22 |

* * *

From CC1=C(C=S)C(=O)OC(=O)C1

| product | barrier (kJ/mol) | reaction energy (kJ/mol) |
|---|---|---|
| C=C(C)C(=C=O)C=S.O=C=O | 183 | 50 |
| O=C1CC2CSC=C2C(=O)O1 | 230 | -62 |
| C/C(C=C=O)=C(\C=S)C(=O)O | 264 | 88 |
| C=C1CC(=O)OC(O)=C1C=S | 389 | 20 |